Calculated barriers (gas phase, no zero-point energy; relative to separate molecules; ±0.8 kcal/mol)

# C=COC.CC(=O)c1ccccc1
→ CO[C@@H]1C[C@H]2C=C[C@@H]1C=C2C(C)=O: barrier 39.3 kcal/mol  ([4+2] cycloaddition)
# C=COC.Fc1ccccc1
→ CO[C@@H]1C[C@H]2C=C[C@]1(F)C=C2: barrier 39.2 kcal/mol  ([4+2] cycloaddition)
→ CO[C@@H]1C[C@@H]2C=C[C@H]1C(F)=C2: barrier 39.7 kcal/mol  ([4+2] cycloaddition)
→ CO[C@@H]1C[C@@H]2C=C[C@H]1C=C2F: barrier 40.2 kcal/mol  ([4+2] cycloaddition)
→ CO[C@@H]1C[C@H]2C=C[C@@H]1C=C2F: barrier 40.5 kcal/mol  ([4+2] cycloaddition)
→ CO/C=C/C1C=CCC(F)=C1: barrier 64.0 kcal/mol  (addition)
→ C=C(OC)C1C=CCC=C1F: barrier 69.7 kcal/mol  (addition)
# C=CCc1ccccc1.CN
→ CNC(C)Cc1ccccc1: barrier 46.9 kcal/mol  (addition)